Computed reactions, easiest found (electronic energies, gas phase; reactants and products apart; closed-shell steps only)

**BrCCC1CCC1.C1=CCC=C1**
- BrCCC1(C2C=CCC2)CCC1: ΔE -19.2 ± 0.8 kcal/mol, activation energy 58.0 ± 0.8 kcal/mol  (addition)
**C1=CCC=C1.C=CCC(C)Br**
- C[C@@H](Br)C[C@@H]1C[C@@H]2C=C[C@H]1C2: ΔE -27.0 ± 0.8 kcal/mol, activation energy 21.1 ± 0.8 kcal/mol  ([4+2] cycloaddition)
- C[C@@H](Br)C[C@@H]1C[C@H]2C=C[C@@H]1C2: ΔE -28.1 ± 0.8 kcal/mol, activation energy 22.7 ± 0.8 kcal/mol  ([4+2] cycloaddition)
- C=CC[C@@H](Br)C[C@H]1C=CCC1: ΔE -17.6 ± 0.8 kcal/mol, activation energy 56.4 ± 0.8 kcal/mol  (addition)
- Br[C@@H]1CCC[C@@H]2C=CC[C@@H]2C1: ΔE -37.0 ± 0.8 kcal/mol, activation energy 72.6 ± 0.8 kcal/mol
**C1=CCC=C1.FCCCBr**
- FC[C@@H](CBr)[C@H]1C=CCC1: ΔE -18.3 ± 0.7 kcal/mol, activation energy 53.7 ± 0.7 kcal/mol  (addition)
- FCC[C@@H](Br)[C@@H]1C=CCC1: ΔE -20.9 ± 0.7 kcal/mol, activation energy 53.8 ± 0.7 kcal/mol  (addition)
- F[C@@H](CCBr)[C@H]1C=CCC1: ΔE -22.9 ± 0.7 kcal/mol, activation energy 57.7 ± 2.1 kcal/mol  (addition)
- FCC(CBr)C1CC=CC1: ΔE -19.3 ± 0.7 kcal/mol, activation energy 88.2 ± 0.9 kcal/mol  (addition)
- FCCC(Br)C1CC=CC1: ΔE -21.3 ± 0.7 kcal/mol, activation energy 88.3 ± 0.8 kcal/mol  (addition)
- FCC[C@@H](Br)[C@H]1C=CCC1: ΔE -20.8 ± 0.7 kcal/mol, activation energy 89.0 ± 0.8 kcal/mol  (addition)
**C1=CCC=C1.CC(Br)Cc1ccccc1**
- C[C@@H](Br)C[C@@]12C=CC=C[C@@H]1[C@H]1C=C[C@@H]2C1: ΔE 7.2 ± 1.1 kcal/mol, activation energy 33.8 ± 1.1 kcal/mol  ([4+2] cycloaddition)
**BrCCc1ccccc1.C1=CCC=C1**
- BrCCC1=CC=C[C@@H]2[C@H]1[C@H]1C=C[C@@H]2C1: ΔE 5.7 ± 1.0 kcal/mol, activation energy 33.6 ± 1.0 kcal/mol  ([4+2] cycloaddition)
- BrCCC1=C[C@@H]2[C@H](C=C1)[C@@H]1C=C[C@H]2C1: ΔE 5.1 ± 1.0 kcal/mol, activation energy 34.9 ± 1.0 kcal/mol  ([4+2] cycloaddition)
- BrCC[C@@]12C=CC=C[C@@H]1[C@@H]1C=C[C@H]2C1: ΔE 8.1 ± 1.0 kcal/mol, activation energy 37.8 ± 1.1 kcal/mol  ([4+2] cycloaddition)
- Br[C@@H](Cc1ccccc1)[C@@H]1C=CCC1: ΔE -20.6 ± 1.0 kcal/mol, activation energy 57.9 ± 1.0 kcal/mol  (addition)
**C1=CCC=C1.NCCCBr**
- NC[C@@H](CBr)[C@H]1C=CCC1: ΔE -19.5 ± 0.7 kcal/mol, activation energy 52.8 ± 2.1 kcal/mol  (addition)
- NC[C@@H](CBr)[C@@H]1C=CCC1: ΔE -19.5 ± 0.7 kcal/mol, activation energy 53.5 ± 2.1 kcal/mol  (addition)
- NCC[C@@H](Br)[C@H]1C=CCC1: ΔE -19.9 ± 0.7 kcal/mol, activation energy 53.9 ± 0.7 kcal/mol  (addition)
- NCC[C@@H](Br)[C@@H]1C=CCC1: ΔE -21.1 ± 0.7 kcal/mol, activation energy 56.6 ± 0.7 kcal/mol  (addition)
**C=[N+]=[N-].OCCCCBr**
- Br.C=N/N=C\CCCO: ΔE -6.0 ± 0.7 kcal/mol, activation energy 47.9 ± 0.7 kcal/mol
- C=NN(Br)CCCCO: ΔE 2.7 ± 0.6 kcal/mol, activation energy 56.8 ± 0.6 kcal/mol
**C=[N+]=[N-].COc1ccc(CCBr)cc1**
- C=[N+]1[N-][C@]2(CCBr)C=C[C@@]1(OC)C=C2: ΔE 34.0 ± 1.1 kcal/mol, activation energy 42.6 ± 1.0 kcal/mol  ([4+2] cycloaddition)
**C#CCC(C)Br.CBC**
- C=C(CC(C)Br)B(C)C: ΔE -48.0 ± 0.6 kcal/mol, activation energy 5.9 ± 0.6 kcal/mol  (addition)
- CB/C=C(\C)CC(C)Br: ΔE -40.2 ± 0.6 kcal/mol, activation energy 20.7 ± 0.6 kcal/mol
**CBC.COc1ccc(CCBr)cc1**
- CO[C@H]1C=C[C@](CCBr)(B(C)C)C=C1: ΔE 6.2 ± 1.0 kcal/mol, activation energy 40.5 ± 1.0 kcal/mol  (addition)
- CBCC1C=C(OC)CC=C1CCBr: ΔE 11.6 ± 1.0 kcal/mol, activation energy 61.1 ± 1.0 kcal/mol  (addition)
**CBC.[SiH3]CCBr**
- C.CB[SiH2]CCBr: ΔE 5.1 ± 0.5 kcal/mol, activation energy 23.7 ± 0.5 kcal/mol
- CB(C)C([SiH3])CBr.[H][H]: ΔE -1.3 ± 0.5 kcal/mol, activation energy 34.2 ± 0.5 kcal/mol
- C.CBC([SiH3])CBr: ΔE -5.3 ± 0.5 kcal/mol, activation energy 35.7 ± 0.5 kcal/mol
- CB(C)Br.CC[SiH3]: ΔE -34.5 ± 0.5 kcal/mol, activation energy 42.4 ± 0.5 kcal/mol
**CBC.CC(Br)Oc1ccccc1**
- CB(C)[C@@H]1C=C(O[C@H](C)Br)C=CC1: ΔE 1.7 ± 0.9 kcal/mol, activation energy 23.3 ± 0.9 kcal/mol  (addition)
- CBC[C@@H]1C=CCC=C1O[C@H](C)Br: ΔE 8.5 ± 0.9 kcal/mol, activation energy 62.2 ± 0.9 kcal/mol  (addition)
- CBC[C@@H]1C=CCC=C1O[C@@H](C)Br: ΔE 10.7 ± 0.9 kcal/mol, activation energy 63.8 ± 0.9 kcal/mol  (addition)
- CBOC(C)Br.Cc1ccccc1: ΔE -38.4 ± 0.9 kcal/mol, activation energy 64.8 ± 0.9 kcal/mol
- CBC[C@@H]1C=C(O[C@H](C)Br)C=CC1: ΔE 11.9 ± 0.9 kcal/mol, activation energy 79.0 ± 2.2 kcal/mol  (addition)